Calculated start, saddle point and product (electronic energies, gas phase; from a machine-learned potential, ±0.6 kcal/mol)

C[Si@@H]1C2=N[C@@H]21 → [C-]#[N+]/C=[SiH]\C

10
reactant, positions in Å
C -0.59 -1.41 -0.01
Si 0.32 0.11 -0.52
C 1.09 0.89 1.07
N 0.16 1.63 1.51
C -0.16 1.73 0.04
H -1.27 -1.74 -0.80
H 0.11 -2.22 0.19
H -1.16 -1.21 0.89
H 1.08 -0.05 -1.78
H 0.17 2.66 -0.41

10
transition state, 3.5 kcal/mol above the reactant
C -0.38 -1.50 0.12
Si 0.21 0.03 -0.72
C 1.02 0.99 1.26
N 0.02 1.72 1.36
C -0.06 1.64 -0.12
H -1.07 -2.04 -0.53
H 0.46 -2.16 0.33
H -0.87 -1.25 1.05
H 0.63 -0.15 -2.12
H 0.21 2.56 -0.63

10
product, -27.2 kcal/mol relative to the reactant
C -0.24 -1.58 -0.17
Si -0.12 0.10 -0.91
C 0.66 1.39 2.53
N 0.47 1.46 1.37
C 0.24 1.50 0.01
H -1.23 -2.01 -0.34
H 0.50 -2.26 -0.61
H -0.06 -1.51 0.90
H -0.35 0.28 -2.35
H 0.30 2.49 -0.43

Changing bonds at start, saddle and product (Å; atoms numbered as listed): Si2–C3 1.94, 2.34, 3.76; C3–C5 1.82, 1.87, 2.55


CC1(C)OCN=C(C=O)CS1 → C=C(C=O)/N=C\OC(C)(C)S

22
reactant, positions in Å
C -1.32 1.22 -1.61
C -1.02 -0.01 -0.77
C -2.03 -1.11 -1.03
O 0.30 -0.38 -1.14
C 0.94 -1.39 -0.39
N 1.81 -0.96 0.67
C 1.63 0.13 1.31
C 2.65 0.37 2.39
O 2.62 1.33 3.12
C 0.53 1.15 1.17
S -1.09 0.38 1.02
H -1.20 0.97 -2.66
H -2.34 1.55 -1.43
H -0.63 2.03 -1.37
H -3.02 -0.78 -0.73
H -1.79 -2.02 -0.48
H -2.05 -1.33 -2.10
H 1.56 -1.94 -1.10
H 0.22 -2.09 0.06
H 3.42 -0.41 2.45
H 0.52 1.77 2.06
H 0.72 1.80 0.32

22
transition state, 52.8 kcal/mol above the reactant
C -1.37 1.26 -1.61
C -0.95 -0.01 -0.91
C -1.88 -1.18 -1.15
O 0.38 -0.28 -1.23
C 1.03 -1.28 -0.45
N 1.82 -0.99 0.55
C 1.77 0.13 1.26
C 2.53 0.19 2.48
O 2.46 1.09 3.31
C 0.72 1.16 1.06
S -0.90 0.24 0.97
H -1.31 1.09 -2.68
H -2.39 1.52 -1.35
H -0.71 2.08 -1.36
H -2.89 -0.94 -0.82
H -1.53 -2.07 -0.63
H -1.90 -1.38 -2.22
H 1.17 -2.20 -1.00
H -0.25 -1.01 0.89
H 3.22 -0.66 2.61
H 0.66 1.81 1.93
H 0.76 1.74 0.14

22
product, +13.1 kcal/mol relative to the reactant
C -1.87 1.37 -1.12
C -1.57 -0.00 -0.55
C -1.65 -1.09 -1.61
O -0.21 0.11 -0.07
C 0.30 -0.92 0.63
N 1.45 -0.94 1.16
C 2.35 0.13 1.10
C 3.35 0.07 2.20
O 4.19 0.92 2.41
C 2.45 1.11 0.18
S -2.76 -0.28 0.81
H -1.13 1.61 -1.88
H -2.86 1.38 -1.57
H -1.83 2.12 -0.33
H -2.65 -1.11 -2.04
H -1.43 -2.07 -1.20
H -0.93 -0.87 -2.39
H -0.35 -1.78 0.74
H -2.69 -1.62 0.83
H 3.26 -0.83 2.84
H 3.26 1.81 0.28
H 1.78 1.19 -0.66

Changing bonds at start, saddle and product (Å; atoms numbered as listed): C5–H19 1.09, 1.88, 3.08; C10–S11 1.80, 1.86, 5.43; S11–H19 2.96, 1.41, 1.34